Computed reactions and their energies (gas phase, no zero-point energy; products apart, ions in contact; ±0.6 kcal/mol)

Reactions of C[C@]1(Cl)OCC[C@H]1N
  C[C@H]1OCC[C@@]1(N)Cl   reaction energy 2.6 kcal/mol
  CC1(Cl)C=CCO1.N   reaction energy 17.6 kcal/mol
  C=C(Cl)C(N)CCO   reaction energy 18.2 kcal/mol
  CC1=C(N)CC[OH+]1.[Cl-]   reaction energy 59.8 kcal/mol
  C=C[C@@H](N)[C@](C)(O)Cl   reaction energy 10.4 kcal/mol